[R]CC(N)=O with hydroxylamine: computed barriers for 5 substituents R (gas phase, electronic energies; reactants and products apart; closed-shell steps only; lowest routes found; ±2 kJ/mol)

R = amino: NCC(N)=O.NO → N.NCC(=O)NO

barrier, reaction energy (kJ/mol)
amino: 180, -4
methoxymethyl: 181, -7
methyl: 165, -6
chloromethyl: 167, -6
H: 168, -7